Calculated relative energies of isomers, kcal/mol (electronic energies, gas phase; best shapes found; from a machine-learned potential, ±0.6 kcal/mol)

O[C@H]1C[C@H]2C[C@@H]1C[C@H]2F < C[C@H]1C[C@@H](C=O)C[C@H]1F < O=CC[C@H]1CCC[C@H]1F < C[C@@H]1C[C@H](O)C=C[C@H]1F
0.0, 2.6, 3.1, 8.4